Isomers by computed energy, kcal/mol (gas phase, no zero-point energy; best shapes found; ±0.6 kcal/mol)

C=C(C=N)/C=C(\C)N < CC(=N)C#CC(C)N < CC(=N)C#CCCN < C=C1/C(=C(\C)N)C1N < CC(N)=C=C1CC1N
0, 16, 17, 32, 40